[4+2] cycloaddition: 6 computed examples (gas phase, electronic energies; relative to separate molecules; from a machine-learned potential, ±0.03 eV)

(reaction energy; eV)
C1=CCC=C1.c1ccccc1>>C1=C[C@H]2[C@@H](C=C1)[C@H]1C=C[C@@H]2C1  +0.27
C=CC=C.CSc1ccccc1>>CS[C@]12C=CC=C[C@H]1CC=CC2  -0.29
C=CC(=C)C.Nc1ccccc1>>C=C[C@]1(C)C[C@@H]2C=C[C@H]1C(N)=C2  +0.30
C#[N+][O-].Sc1ccccc1>>[O-][N+]1=C[C@@H]2C=C[C@@]1(S)C=C2  +0.52
C=COC.COc1ccccc1>>COC1=C[C@H]2C=C[C@@H]1C[C@@H]2OC  +0.10
C#N.[SiH3]c1ccccc1>>[SiH3]C1=C[C@H]2C=C[C@@H]1C=N2  +0.89